Calculated reactions (gas phase, electronic energies; relative to separate molecules; closed-shell steps only)

Reactions of C/C=C\OP1CCN=C(C)O1
- C=NC(C)=O.C=PO/C=C\C: barrier 245 ± 3 kJ/mol  (retro-[4+2] cycloaddition)
- C/C=C\OPC/C=N\C(C)=O: barrier 305 ± 3 kJ/mol
- C=C1OP2CCN1C(C)CO2: barrier 306 ± 3 kJ/mol
- C/C=C\O/P=C\CNC(C)=O: barrier 314 ± 3 kJ/mol
- CC[C@@H]1OP2C[C@H]1N=C(C)O2: barrier 351 ± 3 kJ/mol


Reactions of FC#CC1=CC1.N[C@@H]1CS[C@H]1O
- O[C@@H]1SC[C@H]1[NH2+]/C(F)=[C-]\C1=CC1: barrier 65 ± 4 kJ/mol  (addition)
- N[C@@H]1CS[C@H]1O/C(F)=C/C1=CC1: barrier 160 ± 4 kJ/mol  (addition)


Reactions of C=NC1(S)CC1.FC1=NCC1S
- FC1=C(S)CN1CNC1(S)CC1: barrier 146 ± 4 kJ/mol  (addition)
- F[C@@]1(CNC2(S)CC2)N=C[C@@H]1S: barrier 147 ± 4 kJ/mol  (addition)
- C=NC1([S-])CC1.F/C=N/CC=[SH+]: barrier 281 ± 9 kJ/mol


Reactions of C[C@@H]1C[C@H](O)CN1
- CC1C=CCN1.O: barrier 290 ± 2 kJ/mol  (loss of water)
- C=CCC(O)CN: barrier 295 ± 2 kJ/mol
- CC1CC=CN1.O: barrier 316 ± 2 kJ/mol  (loss of water)
- CNC(C)CC=O: barrier 362 ± 2 kJ/mol
- CC(C)NCC=O: barrier 370 ± 2 kJ/mol


Reactions of C=C[C@@]12C[C@@H]1P2CF
- C=CC(=C)/C=P/CF: barrier 159 ± 9 kJ/mol
- C=CC(C=C)=PCF: barrier 180 ± 2 kJ/mol
- FP1CCC=C2CC21: barrier 216 ± 3 kJ/mol
- C/C=C1\CC1/P=C/F: barrier 261 ± 9 kJ/mol
- C/C=C1\C=CP1CF: barrier 262 ± 2 kJ/mol
- C=C[C@@]1(P=C)C[C@@H]1F: barrier 292 ± 2 kJ/mol


Reactions of C=CC(C)(N)C(=O)C=O
- C=CC(C)=N.O=C=CO: barrier 188 ± 3 kJ/mol
- C=C[C@@]1(C)N[C@H](O)C1=O: barrier 199 ± 3 kJ/mol
- C=CC(C)(N)[C]O.[C-]#[O+]: barrier 265 ± 3 kJ/mol  (loss of carbon monoxide)
- C=[C-]C(C)([NH3+])C(=O)C=O: barrier 270 ± 3 kJ/mol  ([1,3] hydrogen shift)
- C/C(N)=C/CC=O.[C-]#[O+]: barrier 274 ± 9 kJ/mol  (loss of carbon monoxide)
- C=CC(=C)C(=O)C=O.N: barrier 317 ± 3 kJ/mol  (loss of ammonia)


Reactions of BC(=C)C(C)C.O[C@@H]1C=N[C@@H]1Cl
- C=C(BCl)C(C)C.OC1C=NC1: barrier 195 ± 4 kJ/mol


Reactions of C=C1CC(C)=C[C@@H](S)[C@H]1F
- C/C(=C/C=S)C/C(C)=C/F: barrier 174 ± 3 kJ/mol
- C=C1C[C@H](C)[C@H]2S[C@H]2[C@H]1F: barrier 248 ± 3 kJ/mol
- C=C1C=CC(F)C(=C)C1.S: barrier 288 ± 4 kJ/mol  (loss of hydrogen sulfide)
- CC1=C[C@@H](S)[C@@H](F)[C@@H]2C[C@H]12: barrier 306 ± 9 kJ/mol
- C[C@@]12C[C@@]13C[C@H]2[C@@H](S)[C@H]3F: barrier 322 ± 9 kJ/mol